[3,3] sigmatropic shift, calculated (gas phase, no zero-point energy; closed-shell steps only)

(reaction energy; eV)
C=CC(OC#N)c1cccs1 | O=C=NC/C=C/c1cccs1 | -1.27 ± 0.03
C=CC(OC#N)c1ccc(N)cc1 | Nc1ccc(/C=C/CN=C=O)cc1 | -1.17 ± 0.04
C=CC(OC#N)c1ccco1 | C=C/C=C1\OC=CC1N=C=O | -0.58 ± 0.03
C=CC(OC#N)C(N)=O | NC(=O)/C=C/CN=C=O | -1.25 ± 0.03
C=CC(OC#N)c1ccccc1 | O=C=NC/C=C\c1ccccc1 | -1.12 ± 0.04
C=CC(OC#N)S(C)(=O)=O | CS(=O)(=O)/C=C/CN=C=O | -1.32 ± 0.03
C=CC(CF)OC#N | O=C=NC/C=C/CF | -1.12 ± 0.02
C=CC(OC#N)C(=C)C | C=C/C=C(/C)CN=C=O | -1.20 ± 0.03
C=CC(CC(C)=O)OC#N | CC(=O)C/C=C/CN=C=O | -1.00 ± 0.03
C=CC(CCO)OC#N | O=C=NC/C=C/CCO | -0.98 ± 0.03
C=CC(OC#N)C(C)=O | CC(=O)/C=C\CN=C=O | -1.25 ± 0.03
C#CC(O)(O)C(C)(C=C)OC | CO/C(C)=C\CC=C=C(O)O | -0.17 ± 0.02
C=C1NCC1OC(N)=O | NC(=O)OCC1=CCN1 | 0.28 ± 0.03
N=CC1CC=C(OCF)CO1 | C=CC1(OCF)COC=CN1 | 0.24 ± 0.03
C=C1C(=O)ON=C(Cl)N1N | NN1C(=C=O)CC1(Cl)N=O | 2.38 ± 0.03